Calculated relative energies of isomers, kJ/mol (gas phase, no zero-point energy; best shapes found; from a machine-learned potential, ±3 kJ/mol)

isomer,energy
C=C(/C=C\O)/C=N/C,0
C=C(/C=N/C)CC=O,4
CN=C=C1CCOC1,70
CN1C=C2COC1C2,219

isomer,energy
C=CC1(C)NC(=O)CC1=C,0
C/C=C(/C)C1=COC(=N)C1,56
C=C/C(C)=C1\COC(=N)C1,62
C=C/C(C)=C(\CO)CC#N,92

isomer,energy
COP(=O)(CC(F)(F)F)OC,0
COP(=O)(OC)C(F)(F)CF,98
COP(O)(=CC(F)(F)F)OC,143
COP1(O)(CC(F)(F)F)CO1,200

isomer,energy
COP(C)(=O)OCON=O,0
COP(C)(=O)OC[N+](=O)[O-],7
COP1(C)(OCN=O)OO1,316

isomer,energy
CP1NCCNC1(C)Cl,0
C=CNP(C)C(C)(N)Cl,30
CPC(C)(Cl)NCC=N,95

isomer,energy
CN1CC(Br)=C[Si]1(C)N,0
CN1CC(Br)=C[SiH](N)C1,137
C=NC[SiH](N)CC(=C)Br,185
C=C(Br)C[SiH](N)/C=N\C,202
C[NH+]1CC(Br)=C[Si-](N)C1,309

isomer,energy
COP(C)(=O)OCCC(C)=O,0
C=C(O)CCOP(C)(=O)OC,58
COP12(C)OCC(O1)C(C)O2,104
C=P(O)(OC)OCCC(C)=O,183

isomer,energy
CC(=O)/C(=C/S)CCl,0
CC(=O)[C@]1(C)S[C@H]1Cl,7
C=C(C(C)=O)C(S)Cl,24
C/C(O)=C1/CSC1Cl,50
C=C1[C@H](Cl)S[C@@]1(C)O,52
C=C(O)C(=C)C(S)Cl,76
CC1=C(C(S)Cl)CO1,128

isomer,energy
C=CC(=C)C(=O)Cl,0
O=C(Cl)C1=CCC1,25
O=C=C=CCCCl,104
ClC1=C2CCC2O1,257

isomer,energy
CC1(C)CCC(F)C1,0
C=CCC(C)(C)CF,79
CC1(C)CC(CF)C1,87